Isomers, calculated energies in kJ/mol (gas phase, electronic energies; best shapes found; from a machine-learned potential)

C=C(N)BN(C)C  0
C[N+]1(C)[BH-]2CC21N  206 ± 2
C=[BH-][N+](C)(C)[C]N  291 ± 2

C/C=C1\C[C@@H](N)[C@@H](CO)N1  0
C=C(CC)NC(C=N)CO  49 ± 3
C/C=C(CCN)/N=C\CO  86 ± 3
C/C=C1\[CH-][C@@H](N)[C@@H](CO)[NH2+]1  220 ± 3

N#C/C(CF)=N\N  0
N=C=C(CF)N=N  126 ± 2
N=NC1(CF)C=N1  195 ± 2

C[C@@H]1CC[C@H](S)[C@H]1C(=O)Cl  0
C[C@@H]1CC[C@H](S)/C1=C(/O)Cl  71 ± 3
CC(CCC=S)CC(=O)Cl  72 ± 3
CC[C@@H](C)[C@@H](C=S)C(=O)Cl  80 ± 3
C[C@@H]1CC[C@@H]2SO[C@@H](Cl)[C@@H]12  110 ± 3
CC(/C=C(/O)Cl)CCC=S  152 ± 3
C=CCCC(S)/C=C(/O)Cl  161 ± 3

C/C=C(/F)C1(C)CC1  0
C/C=C(/F)CC1CC1  7 ± 2
C=C[C@@H]1C[C@]1(F)CC  11 ± 2
C=C(CC)C1(F)CC1  14 ± 2
CCC1(F)CC12CC2  66 ± 2
CCC1=CC1(F)CC  70 ± 2
CCC(C)(F)C1=CC1  96 ± 2

OC1CCO[SiH2]O1  0
O=CCCO[SiH2]O  3 ± 2
O=C(O)CCO[SiH3]  99 ± 2
OC(O)=CCO[SiH3]  210 ± 2

C=C(C=O)NCC  0
CCN1C/C1=C/O  166 ± 2
C/C=[N+]1\C[C-]1CO  300 ± 2

OCC1CCOC1  0
C=C(CO)CCO  23 ± 1
CC1(CO)CCO1  44 ± 1
CC1(CCO)CO1  62 ± 1

N[Si@@H]1OC[C@H](O)O1  0
NC(=O)CO[SiH2]O  46 ± 2
N[SiH2]OCC(=O)O  102 ± 2
OC1(O)CO[SiH2]N1  164 ± 2
N[SiH2]OC=C(O)O  210 ± 2

C=C(C#[N+][O-])OC(C)C(=O)F  0
C[C@@H]1O[C@@]23C[C@]1(F)OC2=NO3  129 ± 9
C[C@@H]1O[C][C@@H]2/C(=N/O)O[C@]12F  168 ± 9
C[C@@H]1OC2=C(N=O)O[C@@]1(F)C2  256 ± 9